Addition, calculated barrier and reaction energy (gas phase, electronic energies; relative to separate molecules; closed-shell steps only; from a machine-learned potential)

(barrier, reaction energy; kcal/mol)
Br.O=C/C=C/C(F)(F)F → O/C=C\C(Br)C(F)(F)F: 13 ± 1, -11 ± 1
C/C=C/C=O.C1=CCC=C1 → CC(CC=O)C1C=CC=C1: 33 ± 1, -19 ± 1
CC/C=C/C=O.O=[O+][O-] → O=C/C=C/CCOOO: 27 ± 2, -44 ± 1
O=C/C=C/C1CO1.O=CO → O=C(O)[C@@H](/C=C\O)[C@@H]1CO1: 44 ± 1, -19 ± 1
O=C/C=C\Cl.c1ccoc1 → O=C=C[C@@H](Cl)[C@@H]1C=COC1: 50 ± 1, -7 ± 1
CO.CO/C=C/C=O → COC(CC=O)OC: 41 ± 1, -14 ± 1
O=C/C=C/c1ccc(F)cc1.c1ccoc1 → O=C[C@@H](Cc1ccc(F)cc1)[C@H]1C=C=CO1: 98 ± 1, 53 ± 1
C=CC=O.c1c[nH]cn1 → C[C@@H](C=O)[C@H]1C=NC=N1: 47 ± 1, -8 ± 1
O=C/C=C\CCl.P → O/C=C\C(P)CCl: 37 ± 1, -17 ± 1
O=C/C=C/CO.c1c[nH]cn1 → [O-]/C=C\C(CO)n1cc[nH+]c1: 16 ± 1, 4 ± 1